Addition: 6 computed examples (gas phase, electronic energies; relative to separate molecules; closed-shell steps only; machine-learned potential, ±0.04 eV)

(barrier; eV)
C1=CC2=C(CS2)O1.C=C(C=O)N=N>>C=C(C=O)NNC12C=COC1=CS2  1.75
NCN1OC1Cl.O/C=C/C(F)=S>>O[C@H](CC(F)=S)NCN1O[C@H]1Cl  1.74
NCN1OC1Cl.O/C=C/C(F)=S>>NCN1O[C@]1(Cl)[C@@H](O)/C=C(\F)S  2.96
C=C(C)N[SiH3].C=C(N)NCCl>>CC(C)(C/C(N)=N\CCl)N[SiH3]  1.46
C=CC/C=C\Br.FC1CN=NS1>>FC1C=NN(CCC/C=C\Br)S1  1.65
C=C1[C@H](Cl)[C@H]1Cl.O=C(S)Br>>O[C@](S)(Br)CC1=C(Cl)[C@H]1Cl  2.18